Computed reactions, easiest found (gas phase, electronic energies; closed-shell steps only)

OCC(CC1CC1)c1ccncc1

| product | reaction energy (kJ/mol) | barrier (kJ/mol) | kind |
|---|---|---|---|
| C=C(C)CC(CO)c1ccncc1 | -31 ± 4 | 308 ± 9 |  |